Computed reactions, easiest found (gas phase, no zero-point energy; reactants and products apart; closed-shell steps only)

Start: C1=NPNCS1.CC1=NC12OC=NO2
- CC(/N=c1\ocno1)P1N=CSCN1: Ea = 31.1 ± 1.0 kcal/mol, reaction energy -50.8 ± 1.0 kcal/mol
Start: CS[C@@]1(C=S)C[C@H]1C
- CSC1=CSC(C)C1: Ea = 35.2 ± 2.1 kcal/mol, reaction energy -24.4 ± 0.6 kcal/mol  ([1,3] shift of a group)
- C/C=C/C(=C\S)SC: Ea = 40.1 ± 2.1 kcal/mol, reaction energy -7.1 ± 0.6 kcal/mol
- C=C(C)/C(=C\S)SC: Ea = 43.8 ± 2.1 kcal/mol, reaction energy -5.9 ± 0.6 kcal/mol
- CSC(=C=S)C(C)C: Ea = 47.5 ± 2.1 kcal/mol, reaction energy -4.2 ± 0.6 kcal/mol
- C=S.CC1C/C1=C\S: Ea = 50.0 ± 0.6 kcal/mol, reaction energy +41.0 ± 0.6 kcal/mol
Start: C=Cc1nosc1=O.CN1[SiH2]C1=O
- CN1C(=O)[SiH]1C/C=C1\NOSC1=O: Ea = 27.8 ± 0.9 kcal/mol, reaction energy -16.8 ± 0.9 kcal/mol  (addition)
- CN1[SiH2]C12OCC=C1C(=O)SON12: Ea = 36.7 ± 0.9 kcal/mol, reaction energy +11.6 ± 0.9 kcal/mol  ([4+2] cycloaddition)
Start: CC1N=C(O)C[SiH2]CO1
- CC1NC(=O)C[SiH2]CO1: Ea = 32.0 ± 0.6 kcal/mol, reaction energy -12.6 ± 0.6 kcal/mol  ([1,3] hydrogen shift)
- C[C@@H]1N=C(O)C[Si@@H](C)O1: Ea = 59.3 ± 0.7 kcal/mol, reaction energy -49.3 ± 0.6 kcal/mol
- C=C/N=C(/O)C[SiH2]CO: Ea = 63.0 ± 0.6 kcal/mol, reaction energy +11.2 ± 0.6 kcal/mol
- C/C=N\C(O)C[SiH2]C=O: Ea = 65.3 ± 0.6 kcal/mol, reaction energy +20.3 ± 0.6 kcal/mol
- C.O=C1C[SiH2]COC=N1: Ea = 66.4 ± 0.6 kcal/mol, reaction energy +8.1 ± 0.6 kcal/mol  (loss of methane)
- C.OC1=C[SiH2]COC=N1: Ea = 79.8 ± 0.6 kcal/mol, reaction energy +22.0 ± 0.6 kcal/mol  (loss of methane)
Start: N=C=C1C[C@@]2(NN)N[C@@H]1S2
- N=C=C1CC(NN)=[NH+]C1[S-]: Ea = 7.0 ± 0.7 kcal/mol, reaction energy -3.0 ± 0.7 kcal/mol  (ring opening)
- N=C=C1C=[NH+]C([S-])(NN)C1: Ea = 19.1 ± 0.7 kcal/mol, reaction energy -2.1 ± 0.7 kcal/mol  (ring opening)
Start: CCCC(C)=C=CN
- C=C.C=C(C)/C=C\N: Ea = 50.5 ± 0.6 kcal/mol, reaction energy +11.0 ± 0.6 kcal/mol  (loss of ethylene)
- CCC/C(C)=C\C=N: Ea = 52.5 ± 0.6 kcal/mol, reaction energy -17.8 ± 0.6 kcal/mol  ([1,3] hydrogen shift)
- C=CC.CC#CCN: Ea = 59.6 ± 0.6 kcal/mol, reaction energy +26.4 ± 0.6 kcal/mol  (loss of propene)
- C#C/C(C)=C\CC.N: Ea = 62.7 ± 0.6 kcal/mol, reaction energy +14.4 ± 0.6 kcal/mol  (loss of ammonia)
Start: CC#CC(O)(Cl)CN
- CC#CC(=O)CN.Cl: Ea = 35.1 ± 0.6 kcal/mol, reaction energy +8.4 ± 0.6 kcal/mol  (loss of hydrogen chloride)
- C=C=C=C(O)CN.Cl: Ea = 49.3 ± 0.6 kcal/mol, reaction energy +27.6 ± 0.6 kcal/mol  (loss of hydrogen chloride)
- C=N.CC=C=C(O)Cl: Ea = 58.8 ± 0.6 kcal/mol, reaction energy +32.6 ± 0.6 kcal/mol
- CC(O)=C=C(Cl)CN: Ea = 67.7 ± 0.6 kcal/mol, reaction energy +2.4 ± 0.6 kcal/mol  ([1,3] shift of a group)
- C#CC.NCC(=O)Cl: Ea = 80.5 ± 0.6 kcal/mol, reaction energy +9.0 ± 0.6 kcal/mol
- CC1=CC(O)(Cl)CN1: Ea = 82.7 ± 2.1 kcal/mol, reaction energy -28.1 ± 0.6 kcal/mol
Start: C#C[Si](N)(C=O)C=S
- C#C[Si@@]1(C=S)N[C@H]1O: Ea = 59.2 ± 0.6 kcal/mol, reaction energy +23.1 ± 0.6 kcal/mol
- C#C[Si](=N)C=S.C=O: Ea = 78.6 ± 2.1 kcal/mol, reaction energy +49.0 ± 0.6 kcal/mol  (loss of formaldehyde)
- C#C.N=[Si](C=O)C=S: Ea = 81.9 ± 0.6 kcal/mol, reaction energy +63.0 ± 0.6 kcal/mol  (loss of acetylene)
- C=C1N[Si]1(C=O)C=S: Ea = 88.4 ± 0.6 kcal/mol, reaction energy +26.6 ± 0.6 kcal/mol
Start: CCBN(C=O)/C(Cl)=N/CC
- C/C=[NH+]/[C-](Cl)N(BCC)C=O: Ea = 71.2 ± 0.8 kcal/mol, reaction energy +40.4 ± 0.8 kcal/mol
Start: CCO[C@@H](F)[C@H](N)C=O
- CCO/C=C(/N)C=O.F: Ea = 52.1 ± 0.6 kcal/mol, reaction energy +14.3 ± 0.6 kcal/mol  (loss of hydrogen fluoride)
- CCO.N/C(C=O)=C\F: Ea = 64.1 ± 0.6 kcal/mol, reaction energy +17.5 ± 0.6 kcal/mol  (loss of ethanol)
- C=C.N[C@H](C=O)[C@@H](O)F: Ea = 69.3 ± 0.6 kcal/mol, reaction energy +19.3 ± 0.6 kcal/mol  (loss of ethylene)
- CCO[C-](F)C([NH3+])C=O: Ea = 69.5 ± 0.6 kcal/mol, reaction energy +68.2 ± 0.6 kcal/mol  ([1,3] hydrogen shift)
- CCOC(F)/C(N)=C\O: Ea = 72.9 ± 0.6 kcal/mol, reaction energy +7.1 ± 0.6 kcal/mol  ([1,3] hydrogen shift)
Start: C=C1CC(F)=C1CF
- C=C=C(CF)C(=C)F: Ea = 40.2 ± 0.6 kcal/mol, reaction energy +4.0 ± 0.6 kcal/mol  (ring opening)
- C=C1C=C(F)C1=C.F: Ea = 75.1 ± 0.6 kcal/mol, reaction energy +11.6 ± 0.6 kcal/mol  (loss of hydrogen fluoride)
- C[C@@]12C[C@@]1(F)/C2=C/F: Ea = 81.3 ± 0.6 kcal/mol, reaction energy +31.9 ± 0.6 kcal/mol
- FC[C@@]12C[C@@H]1C=C2F: Ea = 81.6 ± 2.1 kcal/mol, reaction energy +18.3 ± 0.6 kcal/mol
- CC1=CC(F)=C1CF: Ea = 82.4 ± 0.6 kcal/mol, reaction energy +32.6 ± 0.6 kcal/mol  ([1,3] hydrogen shift)
Start: CCCCC(C)(C)C=O
- C=CCC.CC(C)=CO: Ea = 59.7 ± 0.4 kcal/mol, reaction energy +32.1 ± 0.4 kcal/mol
- C=O.CCCC=C(C)C: Ea = 73.6 ± 0.4 kcal/mol, reaction energy +30.1 ± 0.4 kcal/mol  (loss of formaldehyde)
- C=C(C)CCCC.C=O: Ea = 80.8 ± 0.4 kcal/mol, reaction energy +31.3 ± 0.4 kcal/mol  (loss of formaldehyde)
- C=CC.CC(C)(C)C=O: Ea = 95.3 ± 2.0 kcal/mol, reaction energy +22.5 ± 0.4 kcal/mol  (loss of propene)